Calculated reactions (gas phase, no zero-point energy; machine-learned potential)

CC1=[CH:1]CC(=O)[C:2]1(N)[PH:3]O>>CC1=[C:2](N)C(=O)C[CH:1]1[PH:3]O
broken C2–P3; formed C1–P3
Ea = 42.2 ± 2.1 kcal/mol

CC1=CCC(=O)[C:1]1([NH2:2])[PH:3]O>>CC1=CCC(=O)[C:1]1=[NH:2].O[PH2:3]
broken C1–P3, N2–H4; formed P3–H4
Ea = 49.9 ± 0.7 kcal/mol

CC1=C[CH2:1]C(=O)[C:2]1(N)[PH:3]O>>CC1=[C:2](N)C(=O)[CH:1]=C1.O[PH2:3]
broken C1–H4, C2–P3; formed P3–H4
Ea = 52.5 ± 2.1 kcal/mol

CC1=C[CH2:1]C(=O)C1(PO)[NH2:2]>>CC1=C[CH:1]=C([O-])C1(PO)[NH3+:2]
broken C1–H3; formed N2–H3
Ea = 55.3 ± 0.7 kcal/mol

CC1=C[CH2:1]C(=[O:2])C1(N)PO>>CC1=C[CH:1]=C([OH:2])C1(N)PO
broken C1–H3; formed O2–H3
Ea = 77.2 ± 0.7 kcal/mol